Easiest reactions found, calculated (gas phase, electronic energies; reactants and products apart; closed-shell steps only; machine-learned potential)

reaction, barrier, reaction energy (kJ/mol)
O=C[C@]12C[C@H]1N2 -> C=C(C=N)C=O | 135 ± 2 | -163 ± 2
O=C[C@]12C[C@H]1N2 -> C=CC(=N)C=O | 150 ± 2 | -156 ± 2
O=C[C@]12C[C@H]1N2 -> N=CCC=C=O | 164 ± 2 | -152 ± 2
O=C[C@]12C[C@H]1N2 -> O=CC1=NCC1 | 229 ± 2 | -113 ± 2
O=C[C@]12C[C@H]1N2 -> O=C[C@]12[CH-][C@H]1[NH2+]2 | 295 ± 2 | 245 ± 2
CC1(C)CC[C@H](F)[C@H](SCl)N1 -> CC1(C)CC[C@H](F)S[C@H](Cl)N1 | 210 ± 3 | 20 ± 3
CC1(C)CC[C@H](F)[C@H](SCl)N1 -> CC1(C)CCC(F)C(=S)N1.Cl | 244 ± 3 | -21 ± 3
CC1(C)CC[C@H](F)[C@H](SCl)N1 -> CC[C@H](F)[C@@H](N=C(C)C)SCl | 456 ± 3 | 54 ± 3
CO/C(O)=C(\F)C1=COCC1 -> COC(=O)/C(F)=C1/CCOC1 | 104 ± 3 | -112 ± 3
CO/C(O)=C(\F)C1=COCC1 -> CO.O=C=C(F)C1=COCC1 | 186 ± 3 | 99 ± 3
N=C1CS[BH-]1[O+]1CC12CN2N -> NN1CC12CNC13C[S+]1[BH-]3O2 | 83 ± 3 | -268 ± 3
N=C1CS[BH-]1[O+]1CC12CN2N -> B1OCC2=N[C@H]2N[C@@]12CS2.N | 258 ± 3 | -253 ± 3
CC1CCCN1C#CC#N -> C=CCCCN=C=CC#N | 185 ± 3 | 22 ± 3
CC1CCCN1C#CC#N -> CC1CCCC2=C(C#N)N21 | 292 ± 3 | 128 ± 3
CC1CCCN1C#CC#N -> C=CCC(C)N=C=CC#N | 294 ± 3 | 8 ± 3
CC1CCCN1C#CC#N -> C/C=C\CCN=C=CC#N | 305 ± 3 | 16 ± 3
CC1CCCN1C#CC#N -> C/C=C/CCNC#CC#N | 332 ± 9 | 65 ± 3
NCONSC#CO -> NCON.O=C=C=S | 144 ± 2 | 24 ± 9
NCONSC#CO -> NCO/N=[S+]/[C-]=C/O | 203 ± 2 | 31 ± 3
NCONSC#CO -> NCON[S+]=C=C[O-] | 251 ± 2 | 16 ± 2
C=C(CO)OP.O=C1COO1 -> OCC(COC1=COO1)OP | 247 ± 3 | 88 ± 3
CCCCPCCC -> C=PCCCC.CC | 372 ± 9 | 93 ± 2